COC1=CC1 with 5 partners: lowest computed barriers found (electronic energies, gas phase; relative to the pair in contact; products in contact; machine-learned potential)

| partner | products | barrier (kcal/mol) | reaction energy (kcal/mol) |
|---|---|---|---|
| ammonium | C[O+]=C1CC1.N | 2.7 ± 0.4 | -5.5 ± 0.4 |
| methaniminium | C=N.C[O+]=C1CC1 | 3.2 ± 0.5 | -5.7 ± 0.5 |
| methoxide | COC1(OC)[CH-]C1 | 3.4 ± 0.3 | -15.4 ± 0.3 |
| cyanomethanide | CCC#N.[O-]C1=CC1 | 14.5 ± 0.6 | -43.3 ± 0.6 |
| borohydride | B.COC1[CH-]C1 | 21.2 ± 0.4 | +18.5 ± 0.4 |